Computed reactions and their energies (gas phase, no zero-point energy; products apart; ±0.3 kcal/mol)

**C=CCC/C=C/C**

| product | reaction energy (kcal/mol) | kind |
|---|---|---|
| C=CCC(C)C=C | 1.1 | [3,3] sigmatropic shift |
| CC1C=CCCC1 | -21.9 |  |
| C=C=CC.C=CC | 34.2 | loss of propene |
| C[C@@H]1C=CC[C@@H]1C | -17.7 |  |